Easiest reactions found, calculated (electronic energies, gas phase; reactants and products apart; closed-shell steps only; from a machine-learned potential)

**C[C@]12CB(N)S[C@H]1C2=O**

| product | reaction energy (kcal/mol) | barrier (kcal/mol) | kind |
|---|---|---|---|
| CC1=CSB(N)C1.[C-]#[O+] | -22 ± 1 | 37 ± 2 | retro-[2+1] cycloaddition |
| CC1=CC(=O)SB(N)C1 | -35 ± 1 | 37 ± 1 |  |

---

**CNP[C@H](C)[C@@](N)(Cl)/N=C\O**

| product | reaction energy (kcal/mol) | barrier (kcal/mol) | kind |
|---|---|---|---|
| CNPC(C)C(=N)/N=C\O.Cl | +4 ± 1 | 22 ± 1 | loss of hydrogen chloride |

---

**C#C[C@]1(C)OC=C=C(C)[C@@H]1C**

| product | reaction energy (kcal/mol) | barrier (kcal/mol) | kind |
|---|---|---|---|
| C#C/C(C)=C/C.C#CC(C)=O | -2 ± 1 | 33 ± 1 | retro-[4+2] cycloaddition |
| C/C=C(\C)C1=COC(C)=C=C1 | -26 ± 1 | 53 ± 1 | [3,3] sigmatropic shift |

---

**C=C(SCC)/C(O)=N\C**

| product | reaction energy (kcal/mol) | barrier (kcal/mol) | kind |
|---|---|---|---|
| C=C(SCC)C(=O)NC | -16 ± 1 | 33 ± 1 | [1,3] hydrogen shift |
| C=N/C(O)=C(\C)SCC | +1 ± 1 | 37 ± 1 | [1,5] hydrogen shift |
| C/N=C(/O)C(C)=S.C=C | +24 ± 1 | 47 ± 1 | loss of ethylene |
| CCCC(=S)/C(O)=N\C | -2 ± 1 | 73 ± 2 | [1,3] shift of a group |
| C=C1SCCC1(O)NC | -8 ± 1 | 90 ± 1 |  |

---

**CC1=C(C)C(C)N(C)N=CN1**

| product | reaction energy (kcal/mol) | barrier (kcal/mol) | kind |
|---|---|---|---|
| CC1=[NH+]C[N-]N(C)C(C)=C1C | +21 ± 1 | 48 ± 1 | hydrogen shift |
| C=NC(C)/C(C)=C(/C)NC=N | -9 ± 1 | 69 ± 1 |  |
| CC1=C(C)C(C)N(C)N[C]N1 | +28 ± 1 | 72 ± 1 | [1,2] hydrogen shift |
| C=C/C(C)=C(/C)N/C=N\NC | +15 ± 1 | 75 ± 1 |  |
| C[C@H]1[C@@H](C)N2C[C@@]1(C)NC=N2 | -10 ± 1 | 111 ± 1 |  |

---

**C=C(O)/N=C/Cl**

| product | reaction energy (kcal/mol) | barrier (kcal/mol) | kind |
|---|---|---|---|
| C=C=O.N=CCl | +14 ± 1 | 46 ± 1 | loss of ketene |
| CC(=O)/N=C/Cl | -14 ± 1 | 57 ± 1 | [1,3] hydrogen shift |

---

**CC(C#CNN)CO**

| product | reaction energy (kcal/mol) | barrier (kcal/mol) | kind |
|---|---|---|---|
| C=O.CC=C=CNN | +16 ± 1 | 45 ± 1 | loss of formaldehyde |
| C[C@H]1CO[C@@H]1[C]NN | +15 ± 1 | 56 ± 1 |  |
| CC(/C=[C-]/[NH+]=N)CO | +17 ± 1 | 61 ± 1 | [1,4] hydrogen shift |
| C=C(C)C#CNN.O | +10 ± 1 | 70 ± 1 | loss of water |
| CC1=CC(NN)OC1 | -32 ± 1 | 74 ± 1 |  |
| C=O.CCC#CNN | +21 ± 1 | 94 ± 1 | loss of formaldehyde |

---

**CSc1ccco1.O=c1[nH]sc(=O)o1**

| product | reaction energy (kcal/mol) | barrier (kcal/mol) | kind |
|---|---|---|---|
| CSC1(Oc2nsc(=O)o2)CC=CO1 | +5 ± 1 | 24 ± 1 | addition |
| CS[C@H]1OC=C[C@@H]1Oc1nsc(=O)o1 | +5 ± 1 | 30 ± 1 | addition |
| CSC1=CCC(Oc2nsc(=O)o2)O1 | 0 ± 1 | 32 ± 1 | addition |
| CS[C@]12C=C[C@H](O[C@]13NSC(=O)O3)O2 | +17 ± 1 | 35 ± 1 | [4+2] cycloaddition |

---

**C=C1CCC=N1.OC#C[SiH3]**

| product | reaction energy (kcal/mol) | barrier (kcal/mol) | kind |
|---|---|---|---|
| O=C=C([SiH3])CC1CCC=N1 | -50 ± 1 | 22 ± 1 | addition |

---

**CC(=O)C#COC(O)F**

| product | reaction energy (kcal/mol) | barrier (kcal/mol) | kind |
|---|---|---|---|
| CC(=O)C=C=O.O=CF | -30 ± 1 | 20 ± 1 |  |
| CC(=O)C#COC=O.F | +6 ± 1 | 46 ± 1 | loss of hydrogen fluoride |
| CC#CC(=O)OC(O)F | -23 ± 1 | 65 ± 1 | [1,3] shift of a group |
| C=C(O)C#COC(O)F | +12 ± 1 | 69 ± 1 | [1,3] hydrogen shift |

---

**O=C1[SiH2][C@H]2C[C@]1(O)C2=O**

| product | reaction energy (kcal/mol) | barrier (kcal/mol) | kind |
|---|---|---|---|
| C=C[SiH2]C(=O)C(O)=C=O | +16 ± 1 | 33 ± 1 |  |
| O=C=[SiH]C1CC(O)=C1O | +33 ± 1 | 68 ± 1 |  |
| O=CC1(O)CC=[SiH]C1=O | +19 ± 1 | 70 ± 1 |  |
| O=C1[SiH2]C2=C(O)C1(O)C2 | +42 ± 1 | 82 ± 1 | [1,3] hydrogen shift |
| CC1[SiH2]C(=O)C(=O)C1=O | -1 ± 1 | 85 ± 1 |  |

---

**C=C(Br)C#CON(C)[SiH3]**

| product | reaction energy (kcal/mol) | barrier (kcal/mol) | kind |
|---|---|---|---|
| C=C(Br)C=C=O.C=N[SiH3] | -53 ± 1 | 12 ± 1 |  |
| C=C(Br)C#CO[SiH2]NC | -84 ± 1 | 33 ± 2 |  |